Computed reactions, easiest found (gas phase, no zero-point energy; reactants and products apart; closed-shell steps only; machine-learned potential)

reaction, reaction energy, barrier (kcal/mol)
C=C(OC)C(O)(Br)OC>>Br.C=C(OC)C(=O)OC,-3 ± 1,13 ± 1
C=C(OC)C(O)(Br)OC>>C=C(OC)C(=O)Br.CO,10 ± 1,48 ± 1
C=C(OC)C(O)(Br)OC>>COC(=O)C(C)(Br)OC,-21 ± 1,50 ± 1
C=C(OC)C(O)(Br)OC>>CO[C@]1(C)O[C@@]1(Br)OC,13 ± 1,51 ± 1
C=C(OC)C(O)(Br)OC>>CO/C(Br)=C(\CO)OC,17 ± 1,79 ± 1
N/C=C\C1OCN=C(Cl)C1=O>>N=C[C@H]1[C@@H]2OCN=C(Cl)[C@]12O,17 ± 1,27 ± 1
N/C=C\C1OCN=C(Cl)C1=O>>N=C/C=C/OC/N=C(/Cl)C=O,24 ± 1,61 ± 1
N/C=C\C1OCN=C(Cl)C1=O>>O=C1NC=CC1OC/N=C/Cl,-4 ± 1,66 ± 1
N/C=C\C1OCN=C(Cl)C1=O>>N=CCC1OCN=C(Cl)C1=O,1 ± 1,68 ± 1
C=C1CCCC1(C)OCF>>CC1=C(C)CCC1.O=CF,-5 ± 1,39 ± 1
C=C1CCCC1(C)OCF>>C=C1CCC=C1C.OCF,13 ± 1,57 ± 1
CC(C)=C=C=O.CC/C(O)=N\C>>C=C(C)C(=C=O)C(O)(CC)NC,-21 ± 1,23 ± 1
CC(C)=C=C=O.CC/C(O)=N\C>>CC/C(=N\C)OC(=O)C=C(C)C,-41 ± 1,23 ± 1
CC(C)=C=C=O.CC/C(O)=N\C>>C=NC(O)(CC)C(C=O)=C(C)C,-23 ± 1,33 ± 1
CC(C)=C=C=O.CC/C(O)=N\C>>C=NC(O)(CC)C(O)=C=C(C)C,-5 ± 1,44 ± 1
C[C@H](Cl)[C@@H](CO)C(F)(F)Br>>Br.CC(Cl)C(CO)=C(F)F,22 ± 1,56 ± 1
C[C@H](Cl)[C@@H](CO)C(F)(F)Br>>C/C=C(/CO)C(F)(F)Br.Cl,19 ± 1,60 ± 1
C[C@H](Cl)[C@@H](CO)C(F)(F)Br>>C=CC(CO)C(F)(F)Br.Cl,18 ± 1,61 ± 1
C[C@H](Cl)[C@@H](CO)C(F)(F)Br>>C=C(C(C)Cl)C(F)(F)Br.O,12 ± 1,62 ± 1
C[C@H](Cl)[C@@H](CO)C(F)(F)Br>>CC(Cl)/C(CO)=C(\F)Br.F,22 ± 1,73 ± 1
C[C@H](Cl)[C@@H](CO)C(F)(F)Br>>C=O.CC(Cl)CC(F)(F)Br,18 ± 1,97 ± 1
CC(N)C(=O)C=S>>C=CN.O=C=CS,23 ± 1,37 ± 1
CC(N)C(=O)C=S>>CC1NSCC1=O,-7 ± 1,48 ± 1
CC(N)C(=O)C=S>>C/C(N)=C(\O)C=S,-9 ± 1,66 ± 1
CC(N)C(=O)C=S>>CC(N)C(O)=C=S,12 ± 1,67 ± 2